[R]C#N with hydroxylamine (addition): computed barriers against R (gas phase, electronic energies; relative to separate molecules; closed-shell steps only; lowest routes found; machine-learned potential, ±2 kJ/mol)

R = methoxycarbonyl: COC(=O)C#N.NO → COC(=O)C(=N)ON

R,barrier relative to R = H / kJ/mol,reaction energy / kJ/mol
carbamoyl,-26,-79
methylsulfonyl,-21,-86
formyl,-14,-74
acetyl,-14,-69
trimethylsilyl,-12,1
2-hydroxyethyl,-10,-46
mercapto,-10,-62
2-oxopropyl,-10,-49
4-fluorophenyl,-6,-47
4-pyridyl,-6,-50
methoxycarbonyl,-4,-70
4-chlorophenyl,-4,-46
ethynyl,-1,-43
propynyl,-1,-37
H,0,-52
(R = H: 224 kJ/mol)